Computed reactant, transition state and product (electronic energies, gas phase; ±0.03 eV)

CSSC(=C=O)C(O)S → CSSC(=C=O)C=S.O (loss of water)

15
reactant, positions in Å
C 1.14 2.05 -1.38
S -0.22 2.20 -0.20
S 0.51 1.11 1.39
C 0.18 -0.55 0.94
C 1.23 -1.19 0.43
O 2.19 -1.67 0.01
C -1.16 -1.20 1.13
O -2.21 -0.39 0.69
S -1.17 -2.88 0.41
H 2.05 2.47 -0.97
H 0.84 2.61 -2.27
H 1.29 1.00 -1.65
H -1.35 -1.38 2.19
H -1.91 0.10 -0.08
H -0.92 -2.47 -0.85

15
transition state, 1.46 eV above the reactant
C 1.09 1.95 -1.34
S -0.24 2.09 -0.12
S 0.56 1.07 1.49
C 0.30 -0.60 1.05
C 1.33 -1.24 0.48
O 2.31 -1.67 0.06
C -1.00 -1.29 1.12
O -1.99 -0.65 0.11
S -0.98 -2.91 0.38
H 1.99 2.43 -0.96
H 0.74 2.45 -2.24
H 1.29 0.90 -1.56
H -1.50 -1.18 2.08
H -1.58 0.14 -0.29
H -1.84 -1.68 -0.44

15
product, 0.06 eV relative to the reactant
C 1.40 1.81 -1.24
S -0.04 1.87 -0.15
S 0.64 0.85 1.50
C 0.49 -0.85 1.08
C 1.63 -1.40 0.61
O 2.63 -1.81 0.24
C -0.69 -1.65 1.21
O -2.97 0.08 -0.19
S -0.78 -3.23 0.79
H 2.26 2.26 -0.75
H 1.14 2.38 -2.13
H 1.62 0.78 -1.52
H -1.55 -1.12 1.61
H -2.19 0.52 -0.54
H -3.09 -0.69 -0.75

Changing bonds at start, saddle and product (Å; atoms numbered as listed): C7–O8 1.40, 1.55, 3.19; S9–H15 1.34, 1.71, 3.77; O8–H15 2.89, 1.18, 0.96


C[BH2-]/[NH+]=C/C1CC1 → BNC(C)C1CC1 ([1,3] shift of a group)

19
reactant, positions in Å
C -0.35 0.45 -0.75
N 0.40 -0.37 -0.13
C -1.35 1.33 -0.13
C -1.52 1.43 1.36
C -0.85 2.55 0.63
H -0.20 0.51 -1.82
H 0.24 -0.45 0.87
H -2.23 1.49 -0.74
H -2.52 1.58 1.72
H -0.90 0.81 2.00
H -1.39 3.47 0.49
H 0.22 2.64 0.73
C 1.17 -2.82 -0.41
B 1.55 -1.29 -0.74
H 1.06 -3.02 0.66
H 0.25 -3.15 -0.90
H 1.96 -3.49 -0.76
H 2.56 -0.92 -0.17
H 1.57 -1.01 -1.92

19
transition state, 1.74 eV above the reactant
C 0.27 0.26 -0.76
N 1.50 0.63 -0.28
C -0.99 0.58 -0.04
C -1.03 0.68 1.45
C -1.09 1.93 0.63
H 0.20 0.31 -1.84
H 1.44 0.79 0.73
H -1.89 0.21 -0.52
H -1.93 0.35 1.94
H -0.12 0.47 2.00
H -2.03 2.45 0.55
H -0.21 2.55 0.59
C 0.05 -1.77 -0.69
B 1.72 -0.90 -0.53
H -0.42 -1.92 0.27
H -0.70 -1.64 -1.46
H 0.62 -2.66 -0.96
H 2.03 -1.45 0.47
H 2.25 -1.13 -1.57

19
product, -1.05 eV relative to the reactant
C -0.06 -0.52 -0.65
N 1.18 -0.56 0.11
C -1.00 0.56 -0.17
C -1.10 0.94 1.28
C -0.51 1.90 0.29
H 0.23 -0.29 -1.68
H 1.09 -1.00 1.02
H -1.94 0.58 -0.72
H -2.08 1.16 1.69
H -0.42 0.47 1.97
H -1.08 2.77 0.02
H 0.56 2.04 0.33
C -0.74 -1.88 -0.60
B 2.42 -0.06 -0.28
H -1.00 -2.13 0.43
H -1.66 -1.87 -1.18
H -0.09 -2.66 -1.00
H 3.34 -0.16 0.47
H 2.51 0.45 -1.35

Changing bonds at start, saddle and product (Å; atoms numbered as listed): C13–B14 1.61, 1.89, 3.66; C1–C13 3.62, 2.04, 1.52